Calculated reactions, lowest barriers found (gas phase, electronic energies; products apart)

{
 "reactant": "C=C1CC1CN=C=O",
 "reactions_ev": [
  {
   "product": "C=NC(=O)CC1=CC1",
   "barrier": 2.3,
   "reaction_energy": 1.31,
   "error": 0.02,
   "type": "[3,3] sigmatropic shift"
  },
  {
   "product": "C=C(C)/C=C/N=C=O",
   "barrier": 2.86,
   "reaction_energy": -1.05,
   "error": 0.03
  },
  {
   "product": "C=C1CC1=C.N#CO",
   "barrier": 3.01,
   "reaction_energy": 2.21,
   "error": 0.02
  },
  {
   "product": "O=C1CC2=CC2CN1",
   "barrier": 3.11,
   "reaction_energy": 0.37,
   "error": 0.02
  },
  {
   "product": "O=C1C[C@H]2C[C@@H]2C=N1",
   "barrier": 3.19,
   "reaction_energy": 0.76,
   "error": 0.03
  },
  {
   "product": "C#CCCCN=C=O",
   "barrier": 3.57,
   "reaction_energy": -0.2,
   "error": 0.09
  },
  {
   "product": "C=C1C=C1.C=NC=O",
   "barrier": 3.67,
   "reaction_energy": 2.78,
   "error": 0.02
  }
 ]
}